Calculated barriers (gas phase, no zero-point energy; relative to separate molecules; closed-shell steps only; from a machine-learned potential)

From BN/C=C(/O)COC

| product | barrier (kJ/mol) | kind |
|---|---|---|
| BNCC(=C)O.C=O | 228 ± 2 | loss of formaldehyde |
| BNC=C=O.COC | 417 ± 2 |  |

From CC1(O)CC(=O)C1=S

| product | barrier (kJ/mol) | kind |
|---|---|---|
| CC(=O)CC(O)=C=S | 139 ± 2 |  |
| C=C(O)C(=S)C(C)=O | 158 ± 2 |  |
| C=C(C)O.O=C=C=S | 190 ± 2 | retro-[2+2] cycloaddition |
| C=C(O)CC(O)=C=S | 201 ± 3 |  |
| CC(=O)CC(=O)C=S | 237 ± 9 |  |
| C=C(O)CC(=O)C=S | 260 ± 9 |  |
| CC1(O)C=C(O)C1=S | 335 ± 3 |  |

From C#CC(C)(F)Br.O/C=C1/CN1

| product | barrier (kJ/mol) | kind |
|---|---|---|
| C=C([C@H](O)C1=NC1)[C@@](C)(F)Br | 93 ± 3 | addition |
| C[C@](F)(Br)/C=C/[C@]1(C=O)CN1 | 97 ± 3 | addition |

From OCC1=COCN1

| product | barrier (kJ/mol) | kind |
|---|---|---|
| C=[NH+]/C(=C\[O-])CO | 97 ± 2 | ring opening |
| N=C(CO)C1CO1 | 280 ± 2 | [1,3] shift of a group |

From CON(C)C(C)(C)CO

| product | barrier (kJ/mol) | kind |
|---|---|---|
| C=NC(C)(C)CO.CO | 244 ± 3 | loss of methanol |
| CN(CO)C(C)(C)CO | 372 ± 9 |  |
| C=O.CON(C)C(C)C | 402 ± 3 | loss of formaldehyde |

From C[C@H](S)[C@H]1NS1

| product | barrier (kJ/mol) | kind |
|---|---|---|
| CC(S)/C=[NH+]/[S-] | 119 ± 2 | ring opening |
| CC(S)/C=[NH+]\[S-] | 152 ± 2 | ring opening |

From O=C1[C@H](F)C[C@H]2C[C@]1(O)O2

| product | barrier (kJ/mol) | kind |
|---|---|---|
| C=C(O)C(=O)C(F)CC=O | 200 ± 3 |  |
| O=C1C[C@@H](O)C[C@@H](F)C1=O | 217 ± 3 |  |
| F.O=C1C=C[C@H]2C[C@]1(O)O2 | 276 ± 3 | loss of hydrogen fluoride |
| O=C1C(F)C=CCC1(O)O | 290 ± 3 |  |
| C[C@@H]1C[C@@H](F)C(=O)C(=O)O1 | 347 ± 3 |  |

From C[SiH](S)CC(=S)CON

| product | barrier (kJ/mol) | kind |
|---|---|---|
| C=C(S)C[SiH](C)S.N=O | 155 ± 3 |  |
| C.N[O+]1CC(=S)C[SiH]1[S-] | 206 ± 3 | loss of methane |
| C[SiH](S)CC(=S)C=O.N | 228 ± 3 | loss of ammonia |
| CC(=S)CON.C[SiH]=S | 232 ± 3 |  |